Lowest calculated barriers found (gas phase, electronic energies; products apart; from a machine-learned potential, ±0.6 kcal/mol)

**CC#C/C(CC)=N\CC**

| product | barrier (kcal/mol) | reaction energy (kcal/mol) |
|---|---|---|
| CC=C=C(CC)/N=C/C | 42.6 | 2.1 |
| C=C.CC=C=C=NCC | 62.6 | 39.4 |
| CC#C/C(=C\C)NCC | 65.5 | 3.7 |
| C=NC(=C=C(C)C)CC | 75.0 | 5.0 |

**C=C(O)/N=C1/CC1C**

| product | barrier (kcal/mol) | reaction energy (kcal/mol) |
|---|---|---|
| C=C1N=C(O)CC1C | 31.6 | -49.0 |
| C[C@H]1C[C@]12CC(O)=N2 | 32.3 | -12.5 |
| CC(=O)/N=C1/CC1C | 54.1 | -15.8 |
| CC1=C(/N=C(\C)O)C1 | 63.1 | -0.9 |
| C/C(O)=N\C1=CC1C | 65.5 | 1.7 |

**C[C@]1(N)CC(O)=C[Si@]1(N)O**

| product | barrier (kcal/mol) | reaction energy (kcal/mol) |
|---|---|---|
| C=C(O)CC(C)(N)[Si](N)=O | 51.9 | 29.8 |
| C=C(O)CC(C)(N)[Si](=N)O | 69.6 | 46.8 |
| CC(C)(N)[Si](N)(O)C=C=O | 83.5 | 4.2 |
| CC(=N)[Si](N)(O)/C=C(\C)O | 96.2 | 8.2 |